Calculated barriers (electronic energies, gas phase; relative to separate molecules; closed-shell steps only)

# BC(=C)C#CO.O=C1CN1CCl
→ BC(=C)C(=C=O)C1(O)CN1CCl: barrier 14.2 ± 0.8 kcal/mol
→ BC(=C)C=C=O.O=C1CN1CCl: barrier 32.3 ± 0.9 kcal/mol

* * *

# FCCF
→ C=CF.F: barrier 68.3 ± 0.3 kcal/mol
→ CC(F)F: barrier 91.3 ± 0.4 kcal/mol
→ F/C=C\F.[H][H]: barrier 105.6 ± 0.3 kcal/mol

* * *

# C[C@H](F)C#C[C@@](N)(O)N(C)C
→ CC(F)C#CC(=N)N(C)C.O: barrier 36.4 ± 0.8 kcal/mol
→ CC(F)C#CC(=O)N(C)C.N: barrier 38.1 ± 0.8 kcal/mol
→ CC(F)C#CC(=N)O.CNC: barrier 51.0 ± 0.8 kcal/mol

* * *

# CN(C)/C=N/OC(=O)Cc1ccc(N)cc1
→ CN(C)/C=N/OC(=O)CC1=CCC(=N)C=C1: barrier 90.1 ± 2.3 kcal/mol

* * *

# COC(F)CC=O
→ COC(F)/C=C/O: barrier 69.9 ± 0.5 kcal/mol
→ COC(F)/C=C\O: barrier 71.3 ± 0.5 kcal/mol
→ CF.O=CCC=O: barrier 81.7 ± 0.5 kcal/mol
→ O[C@H]1CO[C@@H](F)C1: barrier 82.1 ± 0.5 kcal/mol
→ CO[C@H]1C[C@@H](F)O1: barrier 87.5 ± 0.5 kcal/mol
→ C=O.O=CCCF: barrier 96.5 ± 2.1 kcal/mol

* * *

# COC(O)OC(=N)N
→ COC=O.NC(N)=O: barrier 12.5 ± 0.6 kcal/mol
→ COC=O.N=C(N)O: barrier 33.8 ± 0.6 kcal/mol
→ COC(O)OC#N.N: barrier 68.1 ± 0.6 kcal/mol
→ CNC(N)=O.O=CO: barrier 75.1 ± 0.6 kcal/mol